Calculated reaction energies (electronic energies, gas phase; reactants and products apart; ±0.6 kcal/mol)

reaction, reaction energy (kcal/mol)
C=C(CC)NC.CSC1C=NO1>>CC/C(C[C@@H]1NO[C@@H]1SC)=N\C  -18.1
C/N=C(\C)N(N)C(C)C>>C=CC.CN/C(C)=N\N  23.8
C/N=C(\C)N(N)C(C)C>>C/N=C(\C)N=C(C)C.N  -9.3
C/N=C(\C)N(N)C(C)C>>C/N=C(\C)[N-][NH2+]C(C)C  12.6
C/N=C(\C)N(N)C(C)C>>C/C=N/C.CC(C)=NN  15.4
C/N=C(\C)N(N)C(C)C>>CCCN(N)/C(C)=N/C  2.1